[1,4] shift of a group, calculated (electronic energies, gas phase; closed-shell steps only)

(barrier, reaction energy; kcal/mol)
CC(C)=C=NC(Cl)(C=S)CCl>>CC(C)(Cl)C#[N+]/C(=C/[S-])CCl  32.1 ± 0.8  5.0 ± 0.8
CCC1(C)[SH+][BH2-]C1=O>>CCC1(C)[O+]=C1[BH2-]S  32.8 ± 0.6  26.1 ± 0.6
C=C1C/C1=C(\CC)N=O>>C=C1C(=C)[N+]([O-])=C1CC  33.0 ± 0.7  -28.4 ± 0.6
C=CSSC=C>>C=CCC=S=S  43.9 ± 0.4  2.6 ± 0.4
COC1=C(S)C=NC1S>>C[SH+]C1=C([O-])C(S)N=C1  51.6 ± 2.1  14.8 ± 0.6
C=C=C1OSNC=C1OC>>C=C(C)C1=C([O-])C=[NH+]SO1  65.2 ± 0.7  -8.2 ± 0.8
CN=C=COC(C)C>>C/C=[O+]/[CH-]/C(C)=N\C  68.2 ± 0.6  26.5 ± 0.6